Isomers by computed energy, kJ/mol (electronic energies, gas phase; best shapes found; machine-learned potential, ±3 kJ/mol)

CC(=O)C(O)/C(C)=C/F < C=C1[C@@H](F)OC[C@]1(C)O < C/C(=C\F)C(C)(O)C=O < C[C@]1(C=O)O[C@@]1(C)CF < C=C1[C@@H](F)[C@@H](O)[C@]1(C)O < C/C(=C\F)[C@@]1(C)O[C@@H]1O
0, 7, 25, 71, 85, 87

CC(=O)C(C=O)=C(C)C < CC(=O)[C@@]1(C=O)C[C@H]1C < C=C(O)C(C=O)=C(C)C < CC1=C(C=O)C(C)(C)O1
0, 19, 50, 57

O=C(Br)C1CNP(Br)O1 < O/C(Br)=C1\CNP(Br)O1 < O=C(Br)C(O)C/N=P\Br < O[C@@]1(Br)[C@H]2CN1P(Br)O2
0, 75, 120, 181

C[C@@H]1OC=C(O)[C@H]1C < C=C[C@H](C)[C@H](O)C=O < CCC(C)OC=C=O
0, 7, 81